Partners for C=CC1CN1: lowest calculated barriers found (gas phase, no zero-point energy; reactants and products apart; closed-shell steps only; machine-learned potential, ±0.6 kcal/mol)

barrier and reaction energy in kcal/mol
ozone → C1N[C@@H]1[C@H]1COOO1   4   -56
hydrazoic acid → C1NN=N[C@@H]1[C@H]1CN1   22   -24
hydrogen chloride → C=CC(Cl)CN   24   -29
1,3-butadiene → C1=CC[C@@H]([C@H]2CN2)CC1   24   -44
cyclopentadiene → C[C@@H](C1C=CC=C1)[C@H]1CN1   30   -25
vinyl alcohol → O=CCCCC1CN1   30   -32
pyridine → C1=C[C@@H]2N=C[C@H]1C[C@H]2[C@H]1CN1   33   -5
silane → C=CC1CN1[SiH3].[H][H]   41   -6
hydroxylamine → ONCCC1CN1   42   -22
phosphine → C[C@@H](P)[C@H]1CN1   45   -25
dimethylamine → C[C@@H]([C@H]1CN1)N(C)C   48   -21
methanol → CO[C@@H](C)[C@@H]1CN1   51   -19
ethanol → CCO[C@@H](C)[C@H]1CN1   52   -19
ammonia → C[C@@H](N)[C@H]1CN1   54   -18